Isomers, calculated energies in kcal/mol (gas phase, no zero-point energy; best shapes found)

isomer,energy
O=C=NSF,0.0
O=C(F)N=S,10.7 ± 2.0
O=C1SN1F,55.3 ± 2.0

isomer,energy
CC1=CN(C)CC=C1,0.0
C=C/C=C(C)\C=N/C,14.5 ± 0.6
C=CC/C(C)=C\N=C,15.0 ± 0.6
C/C=C\C(C)=C=NC,20.7 ± 0.6
C=C=C/C(C)=C\NC,27.9 ± 0.6